Lowest calculated barriers found (gas phase, no zero-point energy; products apart; closed-shell steps only)

SN1N=C2COC21CCl
→ S/N=N/C1=C(CCl)OC1: Ea = 9.3 ± 0.7 kcal/mol; reaction energy -36.6 ± 0.6 kcal/mol
→ N#CCO/C(CCl)=N\S: Ea = 11.6 ± 2.1 kcal/mol; reaction energy -78.1 ± 0.6 kcal/mol
→ N#CCO/C(CCl)=N/S: Ea = 18.2 ± 2.1 kcal/mol; reaction energy -81.8 ± 0.6 kcal/mol
→ C=O.N#C/C(CCl)=N/S: Ea = 25.4 ± 0.7 kcal/mol; reaction energy -60.6 ± 0.6 kcal/mol
→ N=C1COC1(CCl)N=S: Ea = 37.0 ± 0.6 kcal/mol; reaction energy -43.3 ± 2.1 kcal/mol

---

C=CC1(CC)CCC=C=C1C
→ C=C[C@@]1(CC)C[C@H]2CC2=C1C: Ea = 56.1 ± 0.5 kcal/mol; reaction energy 5.9 ± 0.5 kcal/mol

---

CBCNN
→ CBC=N.N: Ea = 49.0 ± 0.3 kcal/mol; reaction energy -8.7 ± 0.4 kcal/mol